Calculated barriers (gas phase, electronic energies; relative to separate molecules; ±0.5 kcal/mol)

reactant: CBC.O=C=CS
product: CB(C)O/C=C\S
barrier: 8 kcal/mol

reactant: CBC.O=C=CS
product: CBC(S)C(C)=O
barrier: 15 kcal/mol

reactant: CBC.O=C=CS
product: CB(C)CC(=O)S
barrier: 17 kcal/mol

reactant: CBC.O=C=CS
product: CB(C)C(S)=C=O.[H][H]
barrier: 17 kcal/mol

reactant: CBC.O=C=CS
product: CBO/C(C)=C/S
barrier: 26 kcal/mol

reactant: CBC.O=C=CS
product: C.C[BH-]1C2C(=O)[S+]12
barrier: 28 kcal/mol

* * *

reactant: C/C=C/N(C)C.P
product: CCC(P)N(C)C
barrier: 35 kcal/mol

reactant: C/C=C/N(C)C.P
product: CC(P)CN(C)C
barrier: 52 kcal/mol